Computed barriers and reaction energies (gas phase, electronic energies; reactants and products apart; closed-shell steps only; from a machine-learned potential)

C/[CH:1]=C1/[CH:2](CF)[N:3]1N → C[C@H:1]1/C(=[N:3]\N)[C@@H:2]1CF ([1,3] shift of a group): broken C2-N3; formed C1-C2; barrier 30 ± 2 kcal/mol, reaction energy -11 ± 1 kcal/mol

C/C=C1/[CH:1]([CH2:2]F)[N:3]1[NH2:4] → C/C=C(/[CH:1]=[CH:2]/F)[N-:3][NH3+:4] (rearrangement): broken C1-N3, C2-H5; formed N4-H5; barrier 35 ± 1 kcal/mol, reaction energy 14 ± 1 kcal/mol

C/C=C1\N([NH2:2])[CH:1]1CF → C/C=C1\N([NH3+:2])[C-:1]1CF ([1,3] hydrogen shift): broken C1-H3; formed N2-H3; barrier 61 ± 1 kcal/mol, reaction energy 53 ± 1 kcal/mol

CN1C[C@H]2C[O:1][C@:2](Cl)(C2)[CH2:3]1 → CN1CC(C[OH:1])C[C:2](Cl)=[CH:3]1 (rearrangement): broken O1-C2, C3-H4; formed O1-H4; barrier 73 ± 1 kcal/mol, reaction energy 5 ± 1 kcal/mol

CN1C[C@H]2CO[C@:1]([Cl:2])(C2)[CH2:3]1 → CN1CC2CO[C:1](=[CH:3]1)C2.[ClH:2] (loss of hydrogen chloride): broken C1-Cl2, C3-H4; formed Cl2-H4; barrier 77 ± 1 kcal/mol, reaction energy 56 ± 1 kcal/mol

Cl[C@]12C[C@H](CO1)C[N:2]([CH3:1])C2 → ClC12CC(CO1)C[NH+:2]([CH2-:1])C2 ([1,2] hydrogen shift): broken C1-H3; formed N2-H3; barrier 80 ± 1 kcal/mol, reaction energy 60 ± 1 kcal/mol

CN1C[C@H]2C[O:1][C@@:2](Cl)(C1)[CH2:3]2 → CN1CC(C[OH:1])[CH:3]=[C:2](Cl)C1 (rearrangement): broken O1-C2, C3-H4; formed O1-H4; barrier 86 ± 1 kcal/mol, reaction energy 7 ± 1 kcal/mol

CN1C[C@@H]2C[C@:3](Cl)(C1)[O:2][CH2:1]2 → CN1C[C@@H]([CH:1]=[O:2])C[C@H:3](Cl)C1 (rearrangement): broken C1-H4, O2-C3; formed C3-H4; barrier 87 ± 2 kcal/mol, reaction energy -4 ± 1 kcal/mol

C=C[C@]1([C@:1](C)([NH2:2])[OH:3])CCC1=C → C=CC1([C:1](C)=[O:3])CCC1=C.[NH3:2] (loss of ammonia): broken C1-N2, O3-H4; formed N2-H4; barrier 44 ± 1 kcal/mol, reaction energy 10 ± 1 kcal/mol

C=C[C@]1([C@:1](C)([NH2:2])[OH:3])CCC1=C → C=CC1([C:1](C)=[NH:2])CCC1=C.[OH2:3] (loss of water): broken C1-O3, N2-H4; formed O3-H4; barrier 55 ± 1 kcal/mol, reaction energy 14 ± 1 kcal/mol

C=C1CC[C@:2]1(C=[CH2:1])[C@:3](N)(O)[CH3:4] → C=C1CC/[C:2]1=C\[CH3:1].N[C:3](O)=[CH2:4] (fragmentation): broken C2-C3, C4-H5; formed C1-H5; barrier 57 ± 1 kcal/mol, reaction energy 21 ± 1 kcal/mol

C[C:1]12O[N:3]=C1CC[BH:2]2 → C[C:1]1=C2CC[BH:2][N:3]2O1 ([1,3] shift of a group): broken C1-B2; formed B2-N3; barrier 19 ± 1 kcal/mol, reaction energy -22 ± 1 kcal/mol

C[C:1]12BCCC1=N[O:2]2 → C[C:1]1=C(N=[O:2])CCB1 (ring opening): broken C1-O2; barrier 26 ± 1 kcal/mol, reaction energy -19 ± 2 kcal/mol

C[C:1]12[BH:2]CC[C:3]1=[N:4][O:5]2 → C[C:1]1=[O+:5][BH-:2]1CC[C:3]#[N:4] (rearrangement): broken C1-C3, N4-O5; formed B2-O5; barrier 27 ± 2 kcal/mol, reaction energy -62 ± 1 kcal/mol

C1C[BH:3][C:2]2([CH3:1])ON=C12 → C(C[BH2:3])C1=NO[C:2]1=[CH2:1] (rearrangement): broken C1-H4, C2-B3; formed B3-H4; barrier 29 ± 1 kcal/mol, reaction energy 11 ± 1 kcal/mol

C[C:1]12C(=N[O:4]1)C[CH2:3][BH:2]2 → C[C:1]12C(=N[O:4][BH:2]1)C[CH2:3]2 (rearrangement): broken C1-O4, B2-C3; formed C1-C3, B2-O4; barrier 48 ± 1 kcal/mol, reaction energy -42 ± 1 kcal/mol

B1CCC2=N[O:3][C:2]12[CH3:1] → B1CC/C(=N/[OH:3])[C:2]1=[CH2:1] (rearrangement): broken C1-H4, C2-O3; formed O3-H4; barrier 62 ± 1 kcal/mol, reaction energy -28 ± 1 kcal/mol

C[SiH](N)C1=C[CH2:1][CH2:2]1 → C[SiH](N)C(C=[CH2:1])=[CH2:2] (ring opening): broken C1-C2; barrier 36 ± 1 kcal/mol, reaction energy -9 ± 1 kcal/mol

C[SiH:1]([NH2:2])[C:3]1=CCC1 → C1=[CH:3]CC1.C[SiH:1]=[NH:2] (fragmentation): broken Si1-C3, N2-H4; formed C3-H4; barrier 77 ± 1 kcal/mol, reaction energy 53 ± 1 kcal/mol

C=C1C[N:3]=[C:2]1[BH2:1] → C=C1C[N:3]([BH2:1])[C:2]1 ([1,2] shift of a group): broken B1-C2; formed B1-N3; barrier 25 ± 1 kcal/mol, reaction energy 14 ± 1 kcal/mol

BC1=N[CH2:1][C:2]1=C → BC(N=[CH2:1])=[C:2]=C (ring opening): broken C1-C2; barrier 36 ± 1 kcal/mol, reaction energy 4 ± 1 kcal/mol

BC1=N[CH2:1]C1=[CH2:2] → BC1=N[CH:1]=C1[CH3:2] ([1,3] hydrogen shift): broken C1-H3; formed C2-H3; barrier 81 ± 1 kcal/mol, reaction energy 21 ± 1 kcal/mol

C/[CH:3]=C1/N=[CH:4]S1.C=C=CC1[CH:1]=[CH:2]1 → C=C=C[C@@H]1[C@@H:1]2[C@H:2]1[C@H:3](C)C1=N[C@@H:4]2S1 ([4+2] cycloaddition): formed C1-C4, C2-C3; barrier 22 ± 1 kcal/mol, reaction energy -20 ± 1 kcal/mol

C/[CH:3]=C1/N=[CH:4]S1.C=[C:1]=[CH:2]C1C=C1 → C=[C:1]1[C@H:2](C2C=C2)[C@@H:4]2N=C(S2)[C@H:3]1C ([4+2] cycloaddition): formed C1-C3, C2-C4; barrier 35 ± 1 kcal/mol, reaction energy -10 ± 1 kcal/mol

C=C1C(=[O:1])C=C[CH:2]1[CH:3](N)[NH2:4] → C=C1C([OH:1])=CC=[CH:2]1.N[CH:3]=[NH:4] (fragmentation): broken C2-C3, N4-H5; formed O1-H5; barrier 39 ± 1 kcal/mol, reaction energy 23 ± 1 kcal/mol

C=C1C(=O)C=CC1[CH:1]([NH2:2])[NH2:3] → C=C1C(=O)C=CC1[CH:1]=[NH:3].[NH3:2] (loss of ammonia): broken C1-N2, N3-H4; formed N2-H4; barrier 58 ± 1 kcal/mol, reaction energy 15 ± 1 kcal/mol

C=C1C(=O)[CH:1]=[CH:2]C1C(N)[NH2:3] → C=C1C(=O)[CH2:1][C@@H:2]2[C@H]1[C@H](N)[NH:3]2 (rearrangement): broken N3-H4; formed C1-H4, C2-N3; barrier 60 ± 1 kcal/mol, reaction energy 8 ± 1 kcal/mol

C[C:1]1=C=C[C@H:2](C)[C@@H:3](CP)[O:4]1 → C[C:1]#C/C=[CH:2]\C.PC[CH:3]=[O:4] (retro-[4+2] cycloaddition): broken C1-O4, C2-C3; barrier 34 ± 1 kcal/mol, reaction energy -2 ± 1 kcal/mol

CC1=C=C[C@H](C)[C@@H:1]([CH2:2]P)[O:3]1 → CC(=C=CC(C)/[CH:1]=[CH:2]/P)[OH:3] (rearrangement): broken C1-O3, C2-H4; formed O3-H4; barrier 59 ± 1 kcal/mol, reaction energy -11 ± 1 kcal/mol

C[C@H]1C=C=[C:1](C)[O:3][C@@H:2]1CP → CC(C=C=[CH:1]C)[C:2](CP)=[O:3] (rearrangement): broken C1-O3, C2-H4; formed C1-H4; barrier 60 ± 1 kcal/mol, reaction energy -26 ± 1 kcal/mol

NCO[C][C:1]1=C[CH2:2]1 → NCOC#[C:1]C=[CH2:2] (ring opening): broken C1-C2; barrier 8 ± 1 kcal/mol, reaction energy -52 ± 1 kcal/mol

NCO[C:1][C:2]1=[CH:3][CH2:4]1 → NCO[C:1][CH2:4][C:2]#[CH:3] (rearrangement): broken C1-C2, C3-C4; formed C1-C4; barrier 53 ± 2 kcal/mol, reaction energy -12 ± 1 kcal/mol

C[CH:1]1C=C(Cl)[S:2][CH2:3][CH2:4]1 → C/[CH:1]=C/C(Cl)=[S:2].[CH2:3]=[CH2:4] (retro-[4+2] cycloaddition): broken C1-C4, S2-C3; barrier 51 ± 1 kcal/mol, reaction energy 38 ± 1 kcal/mol

CC1[CH:1]=C(Cl)[S:2][CH2:3][CH2:4]1 → CC([CH2:1]C(Cl)=[S:2])[CH:4]=[CH2:3] (rearrangement): broken S2-C3, C4-H5; formed C1-H5; barrier 73 ± 1 kcal/mol, reaction energy 16 ± 1 kcal/mol

CC1C=C(Cl)[S:1][CH2:2][CH2:3]1 → CC(/C=C(/Cl)[SH:1])[CH:3]=[CH2:2] (rearrangement): broken S1-C2, C3-H4; formed S1-H4; barrier 75 ± 2 kcal/mol, reaction energy 23 ± 1 kcal/mol

CC1CC[S:3][C:2](Cl)=[CH:1]1 → CC1CC[S:3]/[C:1]1=[CH:2]\Cl (rearrangement): broken C1-H4, C2-S3; formed C1-S3, C2-H4; barrier 129 ± 1 kcal/mol, reaction energy -1 ± 1 kcal/mol

C1O[C@:3]12N[C@H:2]2N=[O:1] → C1O[C:3]12N[CH:2]=N[O:1]2 ([1,3] shift of a group): broken C2-C3; formed O1-C3; barrier 26 ± 1 kcal/mol, reaction energy -52 ± 1 kcal/mol

O=[N:1][C@H:2]1N[C@:3]12CO2 → [O-][N:1]1[CH:2]=[NH+][C:3]12CO2 ([1,2] shift of a group): broken C2-C3; formed N1-C3; barrier 27 ± 1 kcal/mol, reaction energy -11 ± 1 kcal/mol

O=[N:1][C@@H:2]1[NH:3][C@@:4]12CO2 → [O-]/[NH+:1]=[CH:2]/[N:3]=[C:4]1\CO1 (rearrangement): broken C2-C4, N3-H5; formed N1-H5; barrier 43 ± 1 kcal/mol, reaction energy -22 ± 1 kcal/mol

O=N[C@@H]1[NH:1][C@@:2]12C[O:3]2 → O=NC1[N:1]=[C:2]1C[OH:3] (rearrangement): broken N1-H4, C2-O3; formed O3-H4; barrier 56 ± 1 kcal/mol, reaction energy -15 ± 1 kcal/mol

C1O[C@]12N[C@H:2]2N=[O:1] → C1OC12N/[C:2]2=N/[OH:1] ([1,3] hydrogen shift): broken C2-H3; formed O1-H3; barrier 63 ± 1 kcal/mol, reaction energy -2 ± 1 kcal/mol

O=N[C@H]1[NH:1][C@@:2]12O[CH2:3]2 → O=NC1[N:1]=[C:2]1O[CH3:3] (rearrangement): broken N1-H4, C2-C3; formed C3-H4; barrier 90 ± 1 kcal/mol, reaction energy -11 ± 1 kcal/mol